Computed reactions and their energies (gas phase, no zero-point energy; products apart; ±0.03 eV)

reactant: CC[C@]1(Br)N=N[C@H]1SC
product: CC/C(Br)=C/SC.N#N
reaction energy: -2.52 eV

reactant: CC[C@]1(Br)N=N[C@H]1SC
product: CC/C(Br)=N/N=C/SC
reaction energy: -0.87 eV

reactant: CC[C@]1(Br)N=N[C@H]1SC
product: CC/C(Br)=N\N=C/SC
reaction energy: -0.68 eV

reactant: CC[C@]1(Br)N=N[C@H]1SC
product: C=S.CCC1(Br)C=NN1
reaction energy: 1.24 eV

reactant: CC[C@]1(Br)N=N[C@H]1SC
product: C=C.CSC1NN=C1Br
reaction energy: 1.39 eV

reactant: CC[C@]1(Br)N=N[C@H]1SC
product: Br.C/C=C1/N=NC1SC
reaction energy: 0.76 eV